Calculated relative energies of isomers, kcal/mol (electronic energies, gas phase; best shapes found; from a machine-learned potential)

| isomer | energy |
|---|---|
| C=C1S[C@]2(Cl)C=C[C@@]1(C)CO2 | 0.0 |
| C=C(S)C(C)(C=O)CC#CCl | 36.1 ± 0.8 |
| CC(=S)C1(C)C=C=C(Cl)OC1 | 49.1 ± 0.8 |
| C=C(S)C1(C)C=C=C(Cl)OC1 | 50.9 ± 0.8 |

| isomer | energy |
|---|---|
| CC(=O)ONCS(C)=O | 0.0 |
| CC(=O)ON[CH-][S+](C)O | 24.4 ± 0.6 |
| [CH2-][S+](O)CNOC(C)=O | 28.4 ± 0.6 |
| C[S+]1[CH-]NOC(C)(O)O1 | 43.0 ± 0.6 |

| isomer | energy |
|---|---|
| B[SiH2]/C(=C\C)SN | 0.0 |
| B[SiH2]/C(CC)=[NH+]\[S-] | 3.1 ± 0.5 |
| B[SiH2]C1(CC)NS1 | 6.3 ± 0.5 |
| [BH2-]=[SiH]C1(CC)[NH2+]S1 | 40.4 ± 0.5 |

| isomer | energy |
|---|---|
| C=C[C@]1(O)CCO[C@H]1C | 0.0 |
| C=CC(=O)C(C)OCC | 6.0 ± 0.4 |
| C=CC(=O)CCOCC | 7.1 ± 0.4 |
| C[C@@H]1OCC[C@]12O[C@H]2C | 8.5 ± 0.4 |
| C=CC(O)(C=C)C(C)O | 11.4 ± 0.4 |
| C=COCC/C(O)=C/C | 13.3 ± 0.4 |

| isomer | energy |
|---|---|
| C=C=C[C@H](C)N[C@H]1SC1=C | 0.0 |
| C#C[C@H](S)N[C@@H](C)C=C=C | 16.4 ± 0.7 |
| C#C[C@H]([S-])[NH2+][C@@H](C)C=C=C | 33.5 ± 0.7 |

| isomer | energy |
|---|---|
| CC/P(=[O+]/C)=C(/C)[S-] | 0.0 |
| COP1CCC1(C)S | 0.7 ± 0.6 |
| C=C(S)P(CC)OC | 0.9 ± 0.6 |